Loss of propene, calculated (electronic energies, gas phase; products apart; closed-shell steps only; machine-learned potential)

(reaction energy; kcal/mol)
CC(C)CN=S | C=CC.C=NS | +12.0 ± 2.0
C=C(C=N)OCCC | C=CC.CC(=O)C=N | +8.1 ± 0.6
C=NC(O)(CSC)C(C)C | C/N=C(\O)CSC.C=CC | +19.4 ± 0.7
C=C(S)N1CN=NC1C(C)C | C=C(S)N1C=NNC1.C=CC | +22.1 ± 0.8
CC(C)C/C=C(/F)Cl | C=CC.C=CC(F)Cl | +25.1 ± 0.6
CC(C)OC(F)N=S | C=CC.OC(F)N=S | +17.5 ± 2.1
COP(F)C(C)C | C=CC.COPF | +32.2 ± 0.5
CC(Cl)CC(=[NH2+])[BH2-]F | C=CC.[NH2+]=C(Cl)[BH2-]F | +30.1 ± 0.6
C=CC/C=C/CO | C#CCO.C=CC | +37.4 ± 0.3
CCCOC(C)(N)O | C=CC.CC(N)(O)O | +14.0 ± 0.6
CC(C)C[SiH]([SiH3])P | C=CC.C[SiH]([SiH3])P | +22.3 ± 0.5
CC(C)C/C=C(/F)Cl | C/C=C(/F)Cl.C=CC | +24.5 ± 0.6